Calculated reactions, lowest barriers found (electronic energies, gas phase; reactants and products apart; closed-shell steps only)

From C=CC1(C(=O)Cl)CS1
* O=C(Cl)C1=CCSC1, reaction energy -20.4 ± 0.6 kcal/mol, activation energy 37.2 ± 2.1 kcal/mol
* C=C/C(=C/S)C(=O)Cl, reaction energy -3.0 ± 0.6 kcal/mol, activation energy 48.5 ± 2.1 kcal/mol
* C/C=C(\C=S)C(=O)Cl, reaction energy -3.1 ± 0.6 kcal/mol, activation energy 55.6 ± 2.1 kcal/mol
* C=CC(=C)SC(=O)Cl, reaction energy -2.5 ± 0.6 kcal/mol, activation energy 64.5 ± 0.6 kcal/mol
* C=CC1(Cl)SCC1=O, reaction energy 5.7 ± 0.6 kcal/mol, activation energy 73.0 ± 0.6 kcal/mol


From CC(C)C(F)CS
* CC(C)/C=C/S.F, reaction energy 14.6 ± 0.5 kcal/mol, activation energy 59.8 ± 0.5 kcal/mol
* CC(C)=CCS.F, reaction energy 13.2 ± 0.5 kcal/mol, activation energy 60.2 ± 0.5 kcal/mol
* C=C(F)C(C)C.S, reaction energy 19.7 ± 0.5 kcal/mol, activation energy 79.6 ± 2.1 kcal/mol
* CC(C)CC(F)S, reaction energy 1.4 ± 0.5 kcal/mol, activation energy 98.8 ± 0.6 kcal/mol


From O=C1CCOC(Cl)(Cl)O1
* O=C(Cl)CCOC(=O)Cl, reaction energy -13.9 ± 0.6 kcal/mol, activation energy 29.1 ± 0.7 kcal/mol
* OC1=CCOC(Cl)(Cl)O1, reaction energy 16.8 ± 0.6 kcal/mol, activation energy 71.4 ± 0.7 kcal/mol
* C=CC(=O)OC(O)(Cl)Cl, reaction energy 4.6 ± 0.6 kcal/mol, activation energy 71.9 ± 0.6 kcal/mol
* ClC1(Cl)OCCO1.[C-]#[O+], reaction energy 16.7 ± 0.6 kcal/mol, activation energy 86.7 ± 0.7 kcal/mol


From C=C[C@@](C)(C=N)[C@H](C)O
* C=C/C(C)=C\N.CC=O, reaction energy 11.6 ± 0.6 kcal/mol, activation energy 40.5 ± 0.6 kcal/mol
* C#N.C/C=C(/C)C(C)O, reaction energy 8.6 ± 0.6 kcal/mol, activation energy 46.1 ± 0.6 kcal/mol
* C[C@@H]1O[C@@H](C)C1(C)C=N, reaction energy 4.5 ± 0.6 kcal/mol, activation energy 71.3 ± 0.6 kcal/mol
* C=CC(C)(C=C)C=N.O, reaction energy 17.4 ± 0.6 kcal/mol, activation energy 74.5 ± 0.6 kcal/mol
* C[C@@H]1OCC[C@@]1(C)C=N, reaction energy -9.6 ± 0.6 kcal/mol, activation energy 77.0 ± 0.6 kcal/mol
* C[C@H](O)[C@]1(C)C=NCC1, reaction energy -15.3 ± 0.6 kcal/mol, activation energy 88.8 ± 0.6 kcal/mol
* C=CC(C)C=N.CC=O, reaction energy 15.9 ± 0.6 kcal/mol, activation energy 90.2 ± 0.6 kcal/mol


From COSC(N)(Cl)CO
* COC(N)(CO)SCl, reaction energy -7.6 ± 0.6 kcal/mol, activation energy 18.0 ± 0.6 kcal/mol
* COSC(=N)CO.Cl, reaction energy 9.7 ± 0.6 kcal/mol, activation energy 21.4 ± 0.6 kcal/mol
* COS/C(N)=C/O.Cl, reaction energy 14.0 ± 0.6 kcal/mol, activation energy 26.1 ± 0.6 kcal/mol
* COS.N=C(Cl)CO, reaction energy 19.3 ± 0.6 kcal/mol, activation energy 46.4 ± 0.6 kcal/mol


From C=C=C1NCN1O
* C=CC1=[N+]([O-])CN1, reaction energy -22.7 ± 0.5 kcal/mol, activation energy 26.4 ± 0.5 kcal/mol
* C=C=C=NO.C=N, reaction energy 13.0 ± 0.5 kcal/mol, activation energy 57.6 ± 0.5 kcal/mol


From CC(C)(O)C(O)(C=O)C=S
* CC1(C)O[C@@H](S)[C@@]1(O)C=O, reaction energy 8.5 ± 0.7 kcal/mol, activation energy 43.0 ± 0.7 kcal/mol
* CC(C)(O)C(=O)C(O)C=S, reaction energy 1.3 ± 0.7 kcal/mol, activation energy 46.5 ± 0.7 kcal/mol
* CC1(C)O[C@@H](O)[C@]1(O)C=S, reaction energy 8.2 ± 0.7 kcal/mol, activation energy 50.6 ± 0.7 kcal/mol
* C=C(C)C(O)(C=O)C=S.O, reaction energy 20.3 ± 0.7 kcal/mol, activation energy 73.7 ± 0.7 kcal/mol
* C=S.CC(C)(O)C(=O)C=O, reaction energy 23.4 ± 0.7 kcal/mol, activation energy 102.8 ± 0.7 kcal/mol


From NC(=S)CCS.O=CC(O)O
* N=C(CCS)SC(O)C(O)O, reaction energy -10.3 ± 0.8 kcal/mol, activation energy 3.1 ± 0.8 kcal/mol
* N[C@@](S)(CCS)O[C@H](O)C=O, reaction energy 2.1 ± 0.8 kcal/mol, activation energy 34.5 ± 0.8 kcal/mol
* N[C@@H](CCS)SO[C@@H](O)C=O, reaction energy 11.2 ± 0.8 kcal/mol, activation energy 72.2 ± 0.8 kcal/mol